Calculated relative energies of isomers, kcal/mol (gas phase, electronic energies; best shapes found; ±0.7 kcal/mol)

| isomer | energy |
|---|---|
| CCC/C(C)=C1\CCC1=N | 0.0 |
| C=C(CCC)C1=C(N)CC1 | 2.8 |
| C=C(CCC)C(=C=N)CC | 5.2 |
| CCC/C(C)=C1/CC=C1N | 6.7 |
| C=C(CCC)[C@@]12CC[C@@H]1N2 | 23.7 |
| CCC/C(C)=C1/[C@@H]2C[C@]12N | 36.8 |